Easiest reactions found, calculated (gas phase, electronic energies; products apart; ±0.6 kcal/mol)

**C[C@]1(F)O[C@@H](Br)N=C1O**
1. C[C@]1(F)OC=N[C@@]1(O)Br; activation energy 38.5 kcal/mol, energy change 3.4 kcal/mol
2. C[C@]1(F)O[C@@H](Br)NC1=O; activation energy 46.6 kcal/mol, energy change -9.0 kcal/mol
3. CC(=O)C(O)(F)/N=C\Br; activation energy 48.7 kcal/mol, energy change 12.1 kcal/mol
4. C[C@]1(F)O[C@@]1(O)/N=C/Br; activation energy 51.8 kcal/mol, energy change 30.6 kcal/mol
5. C=C1OC(Br)N=C1O.F; activation energy 57.0 kcal/mol, energy change 15.9 kcal/mol
6. C=C(F)/C(O)=N\C(O)Br; activation energy 78.4 kcal/mol, energy change 20.9 kcal/mol
7. C[C@H](F)O[C@@H](Br)N=C=O; activation energy 87.7 kcal/mol, energy change 2.2 kcal/mol